Calculated barriers (gas phase, no zero-point energy; ±2 kJ/mol)

Reactions of CC(F)(Cl)C1(Cl)C=C1
* C[C@@](F)(Cl)C1=C[C@@H]1Cl, activation energy 161 kJ/mol
* C=C(F)C1(Cl)C=C1.Cl, activation energy 215 kJ/mol
* C=C(Cl)C1(Cl)C=C1.F, activation energy 275 kJ/mol
* CC1(F)C=CC1(Cl)Cl, activation energy 278 kJ/mol
* C[C@@]1(Cl)C=C[C@]1(F)Cl, activation energy 330 kJ/mol